Easiest reactions found, calculated (gas phase, no zero-point energy; relative to separate molecules; closed-shell steps only)

{
 "reactant": "BrCC1CP1.CC(=S)CCl",
 "reactions_kcal_mol": [
  {
   "product": "C[C@H](CCl)SP1C[C@@H]1CBr",
   "reaction_energy": -35.1,
   "barrier": 33.4,
   "error": 0.8,
   "type": "addition"
  },
  {
   "product": "C[C@](S)(CCl)[C@H](Br)[C@@H]1CP1",
   "reaction_energy": -22.4,
   "barrier": 61.2,
   "error": 0.7,
   "type": "addition"
  }
 ]
}

---

{
 "reactant": "COC1CC[SiH2]1",
 "reactions_kcal_mol": [
  {
   "product": "C=C[SiH2]COC",
   "reaction_energy": 0.8,
   "barrier": 73.1,
   "error": 0.4
  },
  {
   "product": "C=[O+][CH-][SiH2]CC",
   "reaction_energy": 40.6,
   "barrier": 76.6,
   "error": 2.0
  }
 ]
}